Easiest reactions found, calculated (electronic energies, gas phase; reactants and products apart; closed-shell steps only)

{"reactant": "F/C(Br)=C(/Cl)C(Cl)=C1CC1", "reactions_kcal_mol": [{"product": "FC1(Br)C(Cl)=C(Cl)C12CC2", "barrier": 37, "reaction_energy": -12, "error": 1, "type": "ring closure (ring of 4)"}, {"product": "FC(Br)/C(Cl)=C(/Cl)C1=CC1", "barrier": 52, "reaction_energy": 10, "error": 1, "type": "[1,5] hydrogen shift"}, {"product": "C=C/C=C(Cl)\\C(Cl)=C(/F)Br", "barrier": 77, "reaction_energy": -19, "error": 1}]}
{"reactant": "CC1(O)OC/C1=N\\O", "reactions_kcal_mol": [{"product": "CC(=O)/C(CO)=N/O", "barrier": 39, "reaction_energy": -18, "error": 1}, {"product": "C=C(O)/C(CO)=N/O", "barrier": 56, "reaction_energy": -8, "error": 1}, {"product": "C=C1OC/C1=N\\O.O", "barrier": 71, "reaction_energy": 20, "error": 1, "type": "loss of water"}, {"product": "CC(O)(C#N)OCO", "barrier": 72, "reaction_energy": -44, "error": 2}, {"product": "C[C@]1(O)OC[C@@H]1N=O", "barrier": 78, "reaction_energy": 15, "error": 1, "type": "[1,3] hydrogen shift"}]}
{"reactant": "CN1COC2(CC2)OC1", "reactions_kcal_mol": [{"product": "C=[N+]([CH2-])COC1(O)CC1", "barrier": 53, "reaction_energy": 38, "error": 1}, {"product": "CCC12CN(CO1)CO2", "barrier": 74, "reaction_energy": -26, "error": 1}, {"product": "CN1CO[C@@H]2C[C@@H]2OC1", "barrier": 134, "reaction_energy": 11, "error": 1}]}
{"reactant": "C=CC(N)CC.OCCN(O)S", "reactions_kcal_mol": [{"product": "CC[C@H](N)[C@H](C)SN(O)CCO", "barrier": 34, "reaction_energy": -25, "error": 1, "type": "addition"}, {"product": "CCC(N)CCSN(O)CCO", "barrier": 57, "reaction_energy": -25, "error": 1, "type": "addition"}]}
{"reactant": "C=C1OCNC(F)(OC)N1C", "reactions_kcal_mol": [{"product": "C=C1OCN=C(OC)N1C.F", "barrier": 25, "reaction_energy": 5, "error": 1, "type": "loss of hydrogen fluoride"}, {"product": "C=NC(F)(OC)N(C)C(C)=O", "barrier": 54, "reaction_energy": -6, "error": 1}, {"product": "C=C1OCN=C(F)N1C.CO", "barrier": 57, "reaction_energy": 17, "error": 1, "type": "loss of methanol"}, {"product": "C=C(NC)OC/N=C(/F)OC", "barrier": 62, "reaction_energy": 19, "error": 1}]}
{"reactant": "CC1=C(F)C(O)(Br)C1", "reactions_kcal_mol": [{"product": "Br.CC1=C(F)C(=O)C1", "barrier": 27, "reaction_energy": 6, "error": 1, "type": "loss of hydrogen bromide"}, {"product": "CC1(Br)CC(O)=C1F", "barrier": 33, "reaction_energy": 0, "error": 1, "type": "[1,3] shift of a group"}, {"product": "C=C(C)/C(F)=C(/O)Br", "barrier": 39, "reaction_energy": 0, "error": 1, "type": "ring opening"}, {"product": "C=C(C)/C(F)=C(\\O)Br", "barrier": 44, "reaction_energy": 0, "error": 1, "type": "ring opening"}, {"product": "C/C(=C\\F)CC(=O)Br", "barrier": 74, "reaction_energy": -20, "error": 1}]}
{"reactant": "CCN[C@](C)(O)[C@@H](CC)CBr", "reactions_kcal_mol": [{"product": "CCC(CBr)C(C)=O.CCN", "barrier": 38, "reaction_energy": 8, "error": 1}, {"product": "CCN/C(C)=C(/CC)CBr.O", "barrier": 52, "reaction_energy": 11, "error": 1, "type": "loss of water"}]}
{"reactant": "C=C1CC1PC.N#CCC=N", "reactions_kcal_mol": [{"product": "CP[C@H]1C[C@H]1CN/C=C/C#N", "barrier": 34, "reaction_energy": -33, "error": 1, "type": "addition"}, {"product": "C=C1CC1[PH2](C)N=C=CC=N", "barrier": 35, "reaction_energy": 30, "error": 1, "type": "addition"}, {"product": "CPC1C=C1CC(=N)CC=N", "barrier": 46, "reaction_energy": 5, "error": 1, "type": "addition"}, {"product": "CPC1C=C1C/N=C/CC=N", "barrier": 54, "reaction_energy": 15, "error": 1, "type": "addition"}, {"product": "C=C1CC1P(C)/N=C/CC=N", "barrier": 75, "reaction_energy": -14, "error": 1, "type": "addition"}]}
{"reactant": "NC1C=CC=CCC1=O", "reactions_kcal_mol": [{"product": "NC1CC=CC=CC1=O", "barrier": 35, "reaction_energy": -1, "error": 1, "type": "[1,5] hydrogen shift"}, {"product": "N[C@]12CC=C[C@H]1CC2=O", "barrier": 45, "reaction_energy": 5, "error": 1}, {"product": "C=C/C=C\\C=C\\N.[C-]#[O+]", "barrier": 50, "reaction_energy": 17, "error": 1, "type": "retro-[6+1] cycloaddition"}, {"product": "O=C1C[C@H]2C=CC[C@@H]1N2", "barrier": 58, "reaction_energy": -8, "error": 1}, {"product": "O=C1CCC=C[C@H]2N[C@@H]12", "barrier": 61, "reaction_energy": 14, "error": 2}, {"product": "NC1C=CC=CC(=O)C1", "barrier": 64, "reaction_energy": 0, "error": 2, "type": "[1,5] shift of a group"}]}
{"reactant": "SCC1OCCCS1", "reactions_kcal_mol": [{"product": "OCCCS/C=C/S", "barrier": 69, "reaction_energy": 15, "error": 1}, {"product": "S=CCOCCCS", "barrier": 69, "reaction_energy": 24, "error": 1}, {"product": "S/C=C/OCCCS", "barrier": 70, "reaction_energy": 19, "error": 1}, {"product": "C=C1OCCCS1.S", "barrier": 77, "reaction_energy": 21, "error": 1, "type": "loss of hydrogen sulfide"}, {"product": "C=CCOC(S)CS", "barrier": 80, "reaction_energy": 22, "error": 2}, {"product": "SC1COCCCS1", "barrier": 85, "reaction_energy": 7, "error": 1}, {"product": "C[C@H]1CO[C@H](CS)S1", "barrier": 94, "reaction_energy": 0, "error": 1}]}
{"reactant": "C=C=C=NC(Cl)C(O)=C=C", "reactions_kcal_mol": [{"product": "C=C(C#N)C(=C)/C(O)=C/Cl", "barrier": 16, "reaction_energy": -66, "error": 1, "type": "[3,3] sigmatropic shift"}]}
{"reactant": "CC(Cl)C(=O)CCl", "reactions_kcal_mol": [{"product": "C=CC(=O)CCl.Cl", "barrier": 59, "reaction_energy": 18, "error": 1, "type": "loss of hydrogen chloride"}, {"product": "CC(Cl)/C(O)=C\\Cl", "barrier": 68, "reaction_energy": 9, "error": 1, "type": "[1,3] hydrogen shift"}, {"product": "C/C(Cl)=C(\\O)CCl", "barrier": 72, "reaction_energy": 7, "error": 1, "type": "[1,3] hydrogen shift"}, {"product": "C=CC(O)(Cl)CCl", "barrier": 73, "reaction_energy": 10, "error": 1}, {"product": "CC(CCl)C(=O)Cl", "barrier": 75, "reaction_energy": -9, "error": 1}, {"product": "O=C(CCl)CCCl", "barrier": 76, "reaction_energy": 0, "error": 1}]}